Calculated barriers (gas phase, electronic energies; relative to separate molecules; ±3 kJ/mol)

reactant: B1OC1C[SH:3].FC1=[C:1]2O[CH:2]12
product: FC1=[C:1]([SH+:3]CC2BO2)O[CH-:2]1
bonds: broken C1–C2; formed C1–S3
barrier: -10 kJ/mol